Calculated relative energies of isomers, kcal/mol (gas phase, electronic energies; best shapes found; machine-learned potential)

CNCC(O)C(C)=O  0
CNCC(=O)C(C)O  1 ± 1
CNC/C(O)=C(/C)O  10 ± 1

---

O=C=CC1OC=CC1=O  0
O=C=C=C/C(O)=C/C=O  17 ± 1
O=C=C=CC(=O)CC=O  24 ± 1

---

C=C(C)B(CC(=O)NC)SS  0
CNC1CB(SS)C(C)=CO1  11 ± 1
CN/C=C/B(SS)C(C)C=O  13 ± 1
C/N=C/CB(SS)/C(C)=C\O  17 ± 1
CC(C)(C=O)B(CC=N)SS  18 ± 1
C/N=C\CB(SS)/C(C)=C\O  29 ± 1

---

CN(C)CC1CCC(=O)OO1  0
CN(C)C/C=C/CC(=O)OO  7 ± 1
C[NH+](C)C/[C-]=C/CC(=O)OO  67 ± 1

---

CC(=N)CN=C=S  0
CC1(SC#N)CN1  22 ± 1
C=C(C)NN=C=S  34 ± 1

---

CC1COC(=N)C1  0
CC(CO)CC#N  3 ± 1
C=C(C)CC(=N)O  5 ± 1
CC1C=C(N)OC1  11 ± 1
CC(C=O)CC=N  14 ± 1
CC(C)COC#N  19 ± 1
CC(C=C=N)CO  31 ± 1

---

NC1=C(Cl)CCCC1Br  0
N=C1[C@@H](Br)CCC[C@H]1Cl  5 ± 1
N#CC(Cl)CCCCBr  12 ± 1
C=CCC(Br)/C(N)=C/Cl  25 ± 1
C=CCC(Cl)/C(N)=C/Br  25 ± 1

---

C=C=C(C)B(C)C(C)(N)N  0
C#CB(C(C)C)C(C)(N)N  0
C=C1B(C(C)(N)N)C1(C)C  19 ± 1
C=C1[B-]2(CC2(N)[NH3+])C1(C)C  41 ± 1

---

CC1(Br)CCNC1  0
C=CC(C)(Br)CN  11 ± 1
C[C@H]1NC[C@]1(C)Br  17 ± 1

---

CC#COC(C)=C(C)C  0
CC1=[C-][O+]=C(C)C1(C)C  14 ± 1
C=C(C)/C(C)=[O+]\[C-]=C\C  32 ± 2
CC1(C)[C@@]2(C)O[C][C@@]12C  33 ± 1